Computed reactant, transition state and product (gas phase, no zero-point energy; machine-learned potential, ±2 kcal/mol)

C=CO[C@@H]1C(F)=C=N[C@H]1N → C=CO[C@@H](C=N)[C@H](F)C#N

Reactant (Å):
C -2.6 1.9 -0.6
C -1.5 1.2 -0.9
O -0.5 0.9 0.0
C 0.3 -0.1 -0.3
C -0.3 -1.5 -0.2
F -0.7 -2.2 -1.3
C -0.0 -2.0 1.0
N 0.6 -1.2 1.8
C 1.4 -0.3 0.9
N 2.6 -0.7 0.4
H -3.3 2.1 -1.4
H -2.7 2.3 0.4
H -1.3 0.7 -1.9
H 0.8 0.1 -1.3
H 1.5 0.7 1.4
H 2.6 -1.6 -0.0
H 3.3 -0.8 1.2

Transition state (Å), 9.4 kcal/mol above it:
C -2.6 1.8 -0.5
C -1.5 1.1 -0.8
O -0.5 0.9 0.1
C 0.4 -0.1 -0.3
C -0.1 -1.6 -0.3
F -0.7 -2.1 -1.3
C -0.1 -1.9 1.1
N 0.4 -1.2 2.0
C 1.5 -0.1 0.8
N 2.6 -0.7 0.4
H -3.4 2.0 -1.3
H -2.7 2.3 0.4
H -1.4 0.6 -1.8
H 0.8 0.1 -1.3
H 1.6 0.7 1.4
H 2.5 -1.5 -0.2
H 3.3 -0.8 1.1

Product (Å), at -70.1 kcal/mol:
C -2.6 1.5 -0.4
C -1.5 0.9 -0.8
O -0.4 0.8 0.1
C 0.6 -0.0 -0.4
C 0.4 -1.5 -0.2
F -0.6 -1.9 -1.1
C -0.1 -1.8 1.2
N -0.4 -2.0 2.3
C 1.9 0.4 0.4
N 2.8 -0.4 0.5
H -3.4 1.6 -1.1
H -2.8 1.8 0.7
H -1.3 0.6 -1.8
H 0.8 0.1 -1.5
H 1.8 1.4 0.8
H 1.3 -2.1 -0.4
H 3.6 0.0 1.0

Bond lengths, start to saddle to product (Å; atoms in order): N8–C9 1.53, 1.98, 3.83; N10–H16 1.01, 1.01, 2.45; C5–H16 2.82, 2.53, 1.09